Loss of methanethiol, calculated (electronic energies, gas phase; products apart; closed-shell steps only; ±0.03 eV)

reaction energy, barrier in eV
CSC1(C)CC(C)(C)[SiH2]N1 → CC1=CC(C)(C)[SiH2]N1.CS: 0.77, 1.92
CSC1(C)CC(C)(C)[SiH2]N1 → C=C1CC(C)(C)[SiH2]N1.CS: 0.79, 1.94
CNC(C)(C)SC → C=C(C)NC.CS: 0.84, 1.98
C=C(C)C(C)CSC → C=C(C)C(=C)C.CS: 0.75, 3.08
CSCCOC(C)=O → C=COC(C)=O.CS: 1.03, 3.31
CC/C(OC)=C(\C)SC → C=C=C(CC)OC.CS: 1.48, 3.47
CB/C(C)=C(\C)SC → C=C=C(C)BC.CS: 1.53, 3.55
C[C@H](Cl)[C@](C)(N)CS → C/C(N)=C(/C)Cl.CS: 0.94, 4.08
C[C@H](Cl)[C@](C)(N)CS → CC(=N)C(C)Cl.CS: 0.80, 4.22